Calculated reactions, lowest barriers found (gas phase, electronic energies; relative to separate molecules; ±4 kJ/mol)

{
 "reactant": "FCC#CNS.N=C=C(O)SF",
 "reactions_kj_mol": [
  {
   "product": "N=C(C(=O)SF)/C(=C/CF)NS",
   "reaction_energy": -298,
   "barrier": 71,
   "type": "addition"
  },
  {
   "product": "N=CC(O)(SF)C(=C=NS)CF",
   "reaction_energy": -209,
   "barrier": 136,
   "type": "addition"
  }
 ]
}